Easiest reactions found, calculated (electronic energies, gas phase; products apart; closed-shell steps only; from a machine-learned potential)

CNCCCCO
- C=CCCNC.O: barrier 71.5 ± 0.5 kcal/mol, ΔE 11.6 ± 0.5 kcal/mol  (loss of water)
- CNCCCC=O.[H][H]: barrier 90.6 ± 0.5 kcal/mol, ΔE 22.4 ± 0.5 kcal/mol  (loss of hydrogen)
- C=O.CCCNC: barrier 93.2 ± 0.5 kcal/mol, ΔE 18.4 ± 0.5 kcal/mol  (loss of formaldehyde)
- CNC1CCC1.O: barrier 100.9 ± 2.1 kcal/mol, ΔE 13.1 ± 0.5 kcal/mol  (loss of water)
- C=C.C=O.CNC: barrier 101.0 ± 0.5 kcal/mol, ΔE 45.3 ± 0.5 kcal/mol

* * *

CN(/C=C/Br)CC(N)=O
- CN1CC(=O)NC1CBr: barrier 38.7 ± 0.6 kcal/mol, ΔE -12.5 ± 0.6 kcal/mol
- CN(/C=C/Br)CC(=N)O: barrier 47.8 ± 0.6 kcal/mol, ΔE 11.9 ± 0.6 kcal/mol  ([1,3] hydrogen shift)
- C=C(N)OC(Br)/C=N\C: barrier 64.9 ± 0.7 kcal/mol, ΔE 27.6 ± 0.6 kcal/mol  ([3,3] sigmatropic shift)
- CN(/C=C/Br)/C=C(\N)O: barrier 65.5 ± 0.6 kcal/mol, ΔE 22.5 ± 0.6 kcal/mol  ([1,3] hydrogen shift)
- CN1CC(=N)OC(Br)C1: barrier 77.9 ± 0.7 kcal/mol, ΔE 10.3 ± 0.6 kcal/mol
- CN1CC(=O)NC(Br)C1: barrier 85.1 ± 0.6 kcal/mol, ΔE -12.2 ± 0.6 kcal/mol
- CN(C)/C=C/Br.N=C=O: barrier 99.1 ± 0.6 kcal/mol, ΔE 17.3 ± 0.6 kcal/mol  (loss of isocyanic acid)

* * *

CC(=O)/N=C(/C)NS
- C/C(O)=N/C(C)=N/S: barrier 8.3 ± 0.6 kcal/mol, ΔE 2.7 ± 0.6 kcal/mol  ([1,5] hydrogen shift)
- C/C(O)=N/C(C)=[NH+]\[S-]: barrier 11.0 ± 0.6 kcal/mol, ΔE 6.7 ± 0.6 kcal/mol  ([1,6] hydrogen shift)
- CC(=N)/N=C(/C)OS: barrier 52.5 ± 0.6 kcal/mol, ΔE 26.6 ± 0.6 kcal/mol  ([1,5] shift of a group)
- C=C(NS)NC(C)=O: barrier 65.3 ± 0.6 kcal/mol, ΔE 6.7 ± 0.6 kcal/mol  ([1,3] hydrogen shift)